Calculated reactions, lowest barriers found (gas phase, electronic energies; products apart, ions in contact; closed-shell steps only; machine-learned potential, ±0.6 kcal/mol)

reaction, barrier, reaction energy (kcal/mol)
CC1N(C(=O)S)OC1(C)C -> CC1NOC1(C)C.O=C=S | 30.3 | 1.8
CC1N(C(=O)S)OC1(C)C -> CC(N1OC1=S)C(C)(C)O | 30.7 | 18.7
CC1N(C(=O)S)OC1(C)C -> CC1N(C(O)=S)OC1(C)C | 32.0 | 1.9
C=C1CN(C)[C@@H]2[C@H](O)O[C@H]12 -> C=C1C[NH+](C)[CH-]C1OC=O | 39.2 | 27.3
C=C1CN(C)[C@@H]2[C@H](O)O[C@H]12 -> C=C(C=O)CN(C)/C=C\O | 48.0 | 4.5
C=C1CN(C)[C@@H]2[C@H](O)O[C@H]12 -> C=C1CN(C)[C@H](C=O)[C@@H]1O | 48.1 | -7.9
C=C1CN(C)[C@@H]2[C@H](O)O[C@H]12 -> C=C1C=CN(C)C1.O=CO | 53.0 | -12.5
C=C1CN(C)[C@@H]2[C@H](O)O[C@H]12 -> C=N[C@@H]1[C@H](O)O[C@@H]1C(=C)C | 54.7 | 6.3
CC[C@@H](Br)[C@H](C)CN -> Br.C/C=C/C(C)CN | 49.6 | 20.1
CC[C@@H](Br)[C@H](C)CN -> Br.C/C=C\C(C)CN | 51.0 | 22.2
CC[C@@H](Br)[C@H](C)CN -> Br.CC/C=C(/C)CN | 51.6 | 21.2
CC[C@@H](Br)[C@H](C)CN -> CC/C=C(\C)C[NH3+].[Br-] | 63.8 | 7.1
CC[C@@H](Br)[C@H](C)CN -> C=C(C)C(Br)CC.N | 73.0 | 11.7
CC[C@@H](Br)[C@H](C)CN -> C=N.CCC(Br)CC | 103.6 | 21.3
CC[C@@H](Br)[C@H](C)CN -> CC[C@@H](Br)C[C@H](C)N | 114.3 | -0.7
C=C(OC(C)=O)C(C)NCC -> C#CC(C)NCC.CC(=O)O | 58.3 | 26.7
C=C/C(CC)=N\C -> C=N/C(=C\C)CC | 37.1 | 0.5
C=C/C(CC)=N\C -> CCC1=CCN1C | 59.2 | 16.3
C=C/C(CC)=N\C -> C=NC1(CC)CC1 | 62.1 | 10.2
C=C/C(CC)=N\C -> C=C.CC=C=NC | 68.6 | 34.3
C=CN(CCBr)PC -> C/C=N\CCBr.C=P | 58.9 | 32.3
C=CN(CCBr)PC -> C/C=N/PC.C=CBr | 59.5 | 21.7
C=CN(CCBr)PC -> Br.C=CN(C=C)PC | 64.1 | 19.0
C=CN(CCBr)PC -> C/C=N\PC.C=CBr | 64.8 | 22.1
C=CN(CCBr)PC -> C=CBr.C=CNPC | 76.5 | 22.1